Isomers by computed energy, kcal/mol (gas phase, no zero-point energy; best shapes found; machine-learned potential, ±0.6 kcal/mol)

C[BH-](C)[S+]1CC1[Si](C)(C)C  0.0
C[BH-](C)/[S+]=C\C[Si](C)(C)C  0.2
C=C([SH+][BH-](C)C)[Si](C)(C)C  6.2

---

O=C(CCl)C(O)S  0.0
O[C@@H]1OC[C@]1(S)Cl  17.3
O[C@@H](S)[C@]1(Cl)CO1  23.9

---

CC(=O)OCB(O)Cl  0.0
COC1=[O+]C[B-]1(O)Cl  51.0
COC(=O)[B-]1(Cl)C[OH+]1  55.8
C[OH+][B-]1(Cl)COC1=O  61.9

---

CSSCCN  0.0
CSNCCS  16.0
CSS[CH-]C[NH3+]  44.2

---

C=N/C(COC)=C(\C)Cl  0.0
COCC1=NCC1(C)Cl  0.8
C=C(Cl)/C(COC)=N\C  3.4

---

C=CCCSSCC(C)=O  0.0
C=CCCSSCCC=O  5.3
C=CCCSS/C=C/CO  17.6
C=CCCSS/C=C\CO  18.1
C=CCCSSCC1CO1  27.6